Partners for C=C(C)CC#N: lowest computed barriers found (gas phase, no zero-point energy; relative to separate molecules; closed-shell steps only; machine-learned potential)

formonitrile oxide: CC1(CC#N)CC=NO1, barrier 12.0 ± 0.7 kcal/mol, ΔE -48.5 ± 0.6 kcal/mol
cyclopentadiene: C[C@]1(CC#N)C[C@H]2C=C[C@@H]1C2, barrier 20.1 ± 0.8 kcal/mol, ΔE -27.6 ± 0.8 kcal/mol
furan: C=C(CC#N)CC1CC=CO1, barrier 43.4 ± 0.8 kcal/mol, ΔE -6.7 ± 0.8 kcal/mol
methanethiol: CSC(C)(C)CC#N, barrier 44.0 ± 0.6 kcal/mol, ΔE -23.9 ± 0.6 kcal/mol
methanol: COC(C)(C)CC#N, barrier 48.9 ± 0.6 kcal/mol, ΔE -19.1 ± 0.6 kcal/mol
silane: CC(C[SiH3])CC#N, barrier 49.1 ± 0.5 kcal/mol, ΔE -29.3 ± 0.5 kcal/mol
trimethylamine: CN(C)CC(C)(C)CC#N, barrier 58.3 ± 2.1 kcal/mol, ΔE -25.3 ± 0.7 kcal/mol
ethanol: CCOCC(C)CC#N, barrier 58.9 ± 0.6 kcal/mol, ΔE -17.2 ± 0.6 kcal/mol